Isomers by computed energy, kJ/mol (gas phase, electronic energies; best shapes found; ±1.5 kJ/mol)

isomer,energy
C=C(C)/C=C(\CO)OC,0
CO[C@@]12CO[C@@](C)(C1)C2,10
COC1(CO)C=C(C)C1,29
CO[C@]12CO[C@H]1[C@H](C)C2,75